Calculated barriers (gas phase, electronic energies; ±0.5 kcal/mol)

**O=C1CCCO[SiH2]1**
1. C1CO[SiH2]C1.[C-]#[O+]; activation energy 45 kcal/mol  (loss of carbon monoxide)
2. OC1=[SiH]OCCC1; activation energy 65 kcal/mol  ([1,3] hydrogen shift)
3. C=CCO[SiH2]C=O; activation energy 70 kcal/mol
4. C=CCC(=O)[SiH2]O; activation energy 73 kcal/mol